Computed reactions, easiest found (electronic energies, gas phase; machine-learned potential)

product, barrier, reaction energy (kJ/mol)

Start: CN(C(=O)Br)C1NC=C1O
CN(/C=C(\O)C=N)C(=O)Br	93 ± 3	-78 ± 3
CN1[C@H]2NC=C2O[C@@]1(O)Br	202 ± 3	114 ± 3
CN1[C@H]2N[C@H](C2=O)[C@@]1(O)Br	203 ± 3	31 ± 3
CN(CNC=C=O)C(=O)Br	239 ± 3	-36 ± 3
C/N=C(\Br)OC1NC=C1O	247 ± 3	75 ± 3
CN(/C=[NH+]/C=C/[O-])C(=O)Br	277 ± 3	15 ± 3

* * *

Start: CC1CP2COC1=C2Cl
C[C@H]1CP2C[C@]2(Cl)C1=O	90 ± 9	-299 ± 3
C[C@H]1CP2CO[C][C@]12Cl	101 ± 3	-47 ± 3
C[C@H]1CP2C=[O+][C-]1[C@@H]2Cl	158 ± 9	16 ± 9

* * *

Start: C[C@]1(O)OCC[C@H]2NN=C21
CC1(O)OCCC=C1N=N	124 ± 3	-34 ± 3
CC(=O)C1=NNC1CCO	190 ± 3	-6 ± 3
C[C@]1(O)OCCC2=[NH+][N-][C@H]21	216 ± 4	89 ± 3

* * *

Start: CC1NC/C(=C/N)N1C=S
C[C@H]1NCC2=C[NH2+][C@@H]([S-])N21	143 ± 3	120 ± 3
C[C@H]1NC[C@@]2(C=N)[C@@H](S)N12	287 ± 3	107 ± 3
C[C@H]1N(C=S)[C@@]2(CN)CN12	384 ± 3	151 ± 3